Computed reactions and their energies (electronic energies, gas phase; reactants and products apart; closed-shell steps only)

# CC#CC[SiH3].NC(N)CC=S
  CC(=C=C[SiH3])C(S)CC(N)N   reaction energy -99 ± 3 kJ/mol
  C=C=C(C[SiH3])C(S)CC(N)N   reaction energy -79 ± 3 kJ/mol
  C=C=C(C[SiH3])SCCC(N)N   reaction energy -88 ± 3 kJ/mol
  C=C=C(C)C(CC(N)N)S[SiH3]   reaction energy -149 ± 3 kJ/mol
  C/C(=C\C[SiH3])S/C=C/C(N)N   reaction energy -133 ± 3 kJ/mol

# CC(Cl)(Br)C1=NC1
  Br.C=C(Cl)C1=NC1   reaction energy 68 ± 2 kJ/mol
  CC1(Br)N=C1CCl   reaction energy -23 ± 2 kJ/mol
  Br.C/C(Cl)=C1C=N/1   reaction energy 115 ± 2 kJ/mol
  C=C(Br)C1=NC1.Cl   reaction energy 61 ± 2 kJ/mol
  C/C(Br)=C1C=N\1.Cl   reaction energy 109 ± 2 kJ/mol
  C/C(Br)=C1C=N/1.Cl   reaction energy 106 ± 2 kJ/mol
  ClC(CBr)C1=NC1   reaction energy -4 ± 2 kJ/mol
  C.Cl/C(Br)=C1C=N/1   reaction energy 151 ± 2 kJ/mol

# C/C=C(/C=O)ON
  C/C=C1\ONC1O   reaction energy 46 ± 2 kJ/mol
  C[C@@H]1O[C@H](N)C1=O   reaction energy -144 ± 2 kJ/mol
  CC=C=CO.N=O   reaction energy 215 ± 2 kJ/mol

# NCCC(O)(Cl)CO
  Cl.NCCC(=O)CO   reaction energy 41 ± 2 kJ/mol
  C=CC(O)(Cl)CO.N   reaction energy 71 ± 2 kJ/mol
  NC/C=C(/Cl)CO.O   reaction energy 98 ± 2 kJ/mol
  NCC/C(Cl)=C\O.O   reaction energy 66 ± 2 kJ/mol
  CCN.O=C(Cl)CO   reaction energy 56 ± 2 kJ/mol

# CCCC1(C)CC=CN1O
  CCCC1(C)C=CC=N1.O   reaction energy -124 ± 3 kJ/mol
  CCC[C@@]1(C)C[C@@H](O)C=N1   reaction energy -154 ± 3 kJ/mol
  C=C(CCC)CC/C=N/O   reaction energy 17 ± 3 kJ/mol
  C[C@@]12CCC[C@@H](CN1O)C2   reaction energy -50 ± 3 kJ/mol
  CCCC(C)C/C=C\N=O   reaction energy 71 ± 3 kJ/mol

# CCS/C(C)=C(Cl)\C(F)=C/[SiH3]
  C=C.CC(=S)C(Cl)/C(F)=C\[SiH3]   reaction energy 108 ± 3 kJ/mol
  CC[S+]1[SiH2]C[C-](F)C(Cl)=C1C   reaction energy 80 ± 3 kJ/mol
  CCSC(C)/C(Cl)=C(/F)C=[SiH2]   reaction energy 74 ± 3 kJ/mol
  C=C(SCC)/C(Cl)=C(/F)C[SiH3]   reaction energy 11 ± 3 kJ/mol
  CCS/C(C)=C\C(F)=C/[SiH2]Cl   reaction energy -168 ± 3 kJ/mol
  CCSC1(C)[SiH2]CC(F)=C1Cl   reaction energy -92 ± 3 kJ/mol
  C[C@@H]1S[C@@]1(C)[C@@H](Cl)/C(F)=C\[SiH3]   reaction energy -26 ± 3 kJ/mol

# BrC1=CC=C=N1.O=CC1(F)NO1
  N#C/C=C\C(=N)Br.O=CC(=O)F   reaction energy -533 ± 9 kJ/mol

# C[C@@H]1C[C@@H](F)[C@]2(CS2)C1
  C[C@H]1C/C(=C/S)[C@H](F)C1   reaction energy 3 ± 3 kJ/mol
  C[C@H]1C=C(CS)[C@H](F)C1   reaction energy 4 ± 3 kJ/mol